CN(C)CC(=O)F with 10 partners: lowest calculated barriers found (gas phase, electronic energies; reactants and products apart; ±0.7 kcal/mol)

dimethylborane: CB(C)OC(F)CN(C)C, barrier 8.5 kcal/mol, ΔE -44.0 kcal/mol
dimethylamine: CN(C)CC(=O)N(C)C.F, barrier 15.8 kcal/mol, ΔE -12.2 kcal/mol
hydroxylamine: CN(C)CC(=O)[NH2+][O-].F, barrier 17.5 kcal/mol, ΔE +22.9 kcal/mol
trimethylamine: CN(C)/C=C(/O)F.CN(C)C, barrier 27.8 kcal/mol, ΔE +25.4 kcal/mol
phosphaethene: CPO/C(F)=C\N(C)C, barrier 28.3 kcal/mol, ΔE -10.7 kcal/mol
furan: CN(C)C[C@@]1(F)O[C@H]2C=C[C@@H]1O2, barrier 30.4 kcal/mol, ΔE +12.9 kcal/mol
isoprene: CC1=CCC(F)(CN(C)C)OC1, barrier 31.2 kcal/mol, ΔE -16.9 kcal/mol
1,3-butadiene: CN(C)CC1(F)CC=CCO1, barrier 32.0 kcal/mol, ΔE -16.4 kcal/mol
methanethiol: CSC(=O)CN(C)C.F, barrier 34.1 kcal/mol, ΔE -6.0 kcal/mol
ethanol: CCOC(=O)CN(C)C.F, barrier 34.6 kcal/mol, ΔE -9.5 kcal/mol